Isomers, calculated energies in kcal/mol (gas phase, no zero-point energy; best shapes found; ±0.3 kcal/mol)

isomer,energy
C=C/C=C/OC(C)=O,0.0
CC(=O)C/C=C/C=O,0.9
C/C(O)=C\C=C\C=O,4.6
C/C(O)=C/C=C/C=O,4.7
C[C@H]1C=C[C@@H](C=O)O1,9.2
C[C@]1(O)C[C@H]1C=C=O,24.9
CC(=O)CC=C=CO,26.2

isomer,energy
N/C=C(/F)C=O,0.0
[NH2+]=C/C([O-])=C\F,27.3
N/C=C1\OC1F,34.3
N[C][C@H]1O[C@@H]1F,50.9

isomer,energy
CC1=CC(=S)CC1C,0.0
CC1=CCCC(S)=C1,5.9
C=C/C(C)=C\C(=C)S,27.0